Addition, calculated barrier and reaction energy (gas phase, no zero-point energy; relative to separate molecules; closed-shell steps only; ±0.8 kcal/mol)

barrier, reaction energy in kcal/mol
C=[N+](C)[O-].SC1CS1 → CN(O)CSC1CS1: 5, -21
C=C=CC1SS1.CC(=N)C1=NC1 → C=C(NC/C=C\C1SS1)C1=NC1: 37, -28
Nc1ccccc1.O=C(O)C1CS1 → N[C@@]1(OC(=O)[C@@H]2CS2)C=CC=CC1: 37, 17
C=C(F)CS.CNSC=C=O → C=C(F)CSC(=O)CSNC: 38, -32
B.N#Cc1ccc(C2CS2)cc1 → B[C@]1([C@@H]2CS2)C=C[C@@H](C#N)C=C1: 43, 6
C#N.CC(=O)OC1CS1 → C=C(OC=N)OC1CS1: 45, 20
C=C(C)C1CS1.c1ccoc1 → C/C(CC1C=COC1)=C1\CS1: 50, 0
C1=CCC=C1.OCCC1CS1 → C1=C[C@@H](OCC[C@H]2CS2)CC1: 52, -12
C1=CCC=C1.CC(=O)NC1CS1 → CC(=O)N[C@@H]1S[C@H]1[C@@H]1C=CCC1: 53, -23
C=CN(C)C.CC(=O)CC1CS1 → CC(=O)C[C@@H]1S[C@@H]1[C@H](C)N(C)C: 54, -20
C=C(CN)NP.PCC1NN1 → NCC(CPCC1NN1)NP: 56, -16
FC(F)C1CS1.c1cc[nH]c1 → FC(F)[C@@H]1S[C@@H]1[C@@H]1C=CCN1: 66, 3
C#CCC1CS1.Oc1ccccc1 → C#CC[C@@]1([C@H]2C=CCC(O)=C2)CS1: 73, 8
CC(=O)O.CC(C)C1CS1 → CC(C)C1(C(C)(O)O)CS1: 82, 3
C#N.FC(F)(F)c1ccc(C2CS2)cc1 → N=C[C@@]1(C(F)(F)F)C=C=C([C@@H]2CS2)C=C1: 103, 69